Loss of methylamine, calculated reaction energy (gas phase, no zero-point energy; products apart; closed-shell steps only; machine-learned potential, ±3 kJ/mol)

(reaction energy; kJ/mol)
- CN[C@@H](O)[C@@H](Cl)CN[SiH3] → CN.O=CC(Cl)CN[SiH3]: 75
- C=C(O)ONONC → C=C(O)ON=O.CN: -129
- NCOCCCBr → CN.O=CCCBr: 52
- CCC(CO)C(=O)CN → CCC1COC1=O.CN: 59
- C[C@@H]1C[C@@](CN)(ON)[C@H]1N → CN.C[C@@H]1C=C(ON)[C@H]1N: 123